Lowest calculated barriers found (gas phase, electronic energies; products in contact; from a machine-learned potential, ±0.5 kcal/mol)

Reactions of C/[O+]=C(\O)CCCO

| product | reaction energy (kcal/mol) | barrier (kcal/mol) |
|---|---|---|
| C=CC/C(O)=[O+]/C.O | 10 | 47 |
| C[OH+]/C(O)=C/CCO | 46 | 81 |